Loss of hydrogen sulfide, calculated barrier and reaction energy (gas phase, no zero-point energy; products apart; closed-shell steps only; ±2 kJ/mol)

(barrier, reaction energy; kJ/mol)
C[C@@H]1CCC[C@@]1(N)S | CC1CCCC1=N.S | 160 | 52
CO[C@@H](C)C[C@@H](N)S | COC(C)CC=N.S | 177 | 73
CC/C=C/SC(S)CC | C/C=C/S/C=C/CC.S | 246 | 82
CC/C=C/SC(S)CC | C/C=C\S/C=C/CC.S | 252 | 81
C[C@@]1(S)CC[C@H]1S | C=C1CCC1S.S | 296 | 101
C#CC(C)(C)/C(C)=C(/C)S | C#CC(C)(C)C(C)=C=C.S | 345 | 118